Computed reactant, transition state and product (electronic energies, gas phase; machine-learned potential, ±0.7 kcal/mol)

CC/C(C)=C/C(=N)NOC → C=O.CC/C(C)=C/C(=N)N (loss of formaldehyde)

24
reactant, positions in Å
C 2.32 -2.43 -0.37
C 1.38 -1.86 -1.41
C 0.34 -0.88 -0.92
C -0.59 -0.38 -1.99
C 0.27 -0.49 0.36
C -0.75 0.44 0.90
N -2.01 0.29 0.88
N -0.18 1.60 1.41
O -0.97 2.29 2.35
C -1.71 3.30 1.67
H 1.78 -2.96 0.41
H 2.91 -1.65 0.10
H 3.01 -3.13 -0.83
H 0.85 -2.67 -1.92
H 1.95 -1.36 -2.20
H -1.24 -1.18 -2.34
H -1.22 0.44 -1.64
H -0.02 -0.04 -2.85
H 1.00 -0.87 1.07
H -2.23 -0.60 0.44
H 0.73 1.48 1.81
H -2.26 3.82 2.45
H -1.04 3.99 1.17
H -2.40 2.84 0.96

24
transition state, 38 kcal/mol above the reactant
C 2.11 -2.27 -0.02
C 1.13 -2.00 -1.16
C 0.30 -0.75 -1.05
C -0.65 -0.55 -2.20
C 0.41 0.10 -0.02
C -0.34 1.36 0.14
N -1.65 1.49 -0.04
N 0.22 2.46 0.65
O -0.39 2.29 2.43
C -1.70 2.18 2.45
H 1.59 -2.36 0.93
H 2.84 -1.46 0.07
H 2.65 -3.19 -0.21
H 0.45 -2.85 -1.26
H 1.68 -1.95 -2.10
H -1.49 -1.24 -2.13
H -1.04 0.47 -2.25
H -0.14 -0.77 -3.14
H 1.15 -0.09 0.75
H -2.07 0.57 -0.20
H 1.18 2.27 0.93
H -2.06 1.30 2.99
H -2.25 3.10 2.64
H -2.02 1.89 1.29

24
product, -31 kcal/mol relative to the reactant
C 1.97 -2.22 0.11
C 1.12 -2.01 -1.14
C 0.17 -0.83 -1.13
C -0.69 -0.75 -2.36
C 0.15 0.04 -0.12
C -0.70 1.25 0.03
N -2.02 1.14 -0.36
N -0.27 2.37 0.49
O 0.21 1.97 3.83
C -0.62 2.64 3.27
H 1.35 -2.35 0.99
H 2.63 -1.38 0.28
H 2.58 -3.11 -0.01
H 0.52 -2.91 -1.33
H 1.76 -1.91 -2.01
H -1.44 -1.55 -2.35
H -1.21 0.20 -2.45
H -0.08 -0.91 -3.24
H 0.85 -0.08 0.70
H -2.44 0.23 -0.28
H 0.72 2.31 0.67
H -1.62 2.25 3.05
H -0.42 3.68 2.96
H -2.59 1.92 -0.07

Bond lengths, start to saddle to product (Å; atoms in order): N8–O9 1.40, 1.89, 3.40; C10–H24 1.09, 1.24, 3.94; N7–H24 2.59, 1.44, 1.01